Calculated reactions, lowest barriers found (gas phase, electronic energies; reactants and products apart; machine-learned potential, ±3 kJ/mol)

Start: COC1(C)CSOC=C1C
  C=S.CO/C(C)=C(\C)C=O   ΔE = 68 kJ/mol   barrier 146 kJ/mol
  CO[C@](C)(C=S)[C@H](C)C=O   ΔE = -14 kJ/mol   barrier 212 kJ/mol
  COC1OSCC(C)=C1C   ΔE = -17 kJ/mol   barrier 262 kJ/mol

* * *

Start: CC(=N)NS.CC12C=C1C2
  C[C@](N)(NS)[C@@H]1C2=C[C@@]21C   ΔE = -45 kJ/mol   barrier 123 kJ/mol

* * *

Start: CC(=O)[S+]=C=NCCc1ccccc1
  CC1=[O+][C@H]2C=C[C@@H]1C=C2CCN=C=S   ΔE = 100 kJ/mol   barrier 121 kJ/mol

* * *

Start: O=CC(=O)OONS
  O=CC(=O)O.O=NS   ΔE = -224 kJ/mol   barrier 2 kJ/mol
  O=CC(=O)O.O=[NH+][S-]   ΔE = -217 kJ/mol   barrier 7 kJ/mol